Calculated start, saddle point and product (electronic energies, gas phase; ±0.6 kcal/mol)

C=C(O)OC(C)(P)CF → CC(=O)O.CC(=P)CF (loss of acetic acid)

Start (Å)
C -0.78 -2.60 0.24
C -0.17 -1.51 0.71
O -0.25 -1.16 2.02
O 0.60 -0.71 -0.07
C 0.18 0.65 -0.33
C 0.38 1.56 0.88
P -1.58 0.82 -0.93
C 1.08 1.09 -1.46
F 2.40 1.15 -1.03
H -1.28 -3.27 0.91
H -0.75 -2.80 -0.82
H 0.56 -0.69 2.25
H -0.34 1.35 1.67
H 0.27 2.60 0.58
H 1.39 1.43 1.27
H -2.17 0.17 0.18
H -1.59 -0.33 -1.74
H 0.80 2.08 -1.81
H 1.03 0.37 -2.28

Saddle point (Å), 24.9 kcal/mol above the start
C -1.11 -2.16 0.29
C -0.11 -1.48 0.95
O -0.24 -1.32 2.29
O 0.76 -0.77 0.34
C 0.12 0.80 -0.36
C 0.49 1.74 0.76
P -1.62 0.68 -0.74
C 1.05 0.83 -1.54
F 2.37 0.95 -1.13
H -1.84 -2.72 0.86
H -0.90 -2.48 -0.72
H 0.48 -0.73 2.56
H -0.22 1.67 1.59
H 0.45 2.77 0.39
H 1.49 1.54 1.11
H -1.69 -0.82 -0.10
H -1.45 0.12 -2.03
H 0.82 1.68 -2.17
H 0.95 -0.10 -2.11

Product (Å), -22.8 kcal/mol from the start
C -1.24 -2.42 0.24
C -0.01 -1.81 0.84
O -0.17 -1.58 2.15
O 1.01 -1.56 0.26
C -0.04 1.47 -0.54
C 0.39 1.82 0.85
P -1.66 1.25 -0.91
C 1.09 1.27 -1.51
F 2.00 2.32 -1.40
H -1.48 -3.35 0.75
H -1.08 -2.60 -0.82
H 0.66 -1.20 2.47
H -0.45 1.83 1.54
H 0.86 2.80 0.86
H 1.14 1.10 1.20
H -2.08 -1.74 0.38
H -1.49 0.99 -2.30
H 0.74 1.24 -2.54
H 1.61 0.35 -1.27

Changing bonds at start, saddle and product (Å; atoms numbered as listed): O4–C5 1.45, 1.84, 3.30; P7–H16 1.41, 1.63, 3.28; C1–H16 3.10, 1.51, 1.09


CC(=O)c1cccnc1 → C=C(O)c1cccnc1 ([1,3] hydrogen shift)

Start (Å)
C 0.10 0.64 -1.38
C -0.57 1.84 -1.38
C -1.18 2.26 -0.19
N -1.14 1.57 0.95
C -0.49 0.40 0.92
C 0.15 -0.11 -0.21
C 0.87 -1.42 -0.20
C 0.87 -2.23 1.07
O 1.42 -1.81 -1.20
H 0.59 0.25 -2.27
H -0.64 2.45 -2.26
H -1.71 3.20 -0.16
H -0.47 -0.14 1.86
H -0.14 -2.47 1.37
H 1.43 -3.15 0.90
H 1.34 -1.67 1.88

Saddle point (Å), 67.5 kcal/mol above the start
C 0.03 0.57 -1.32
C -0.68 1.75 -1.42
C -1.31 2.24 -0.28
N -1.27 1.65 0.92
C -0.57 0.52 1.00
C 0.10 -0.06 -0.08
C 0.85 -1.30 0.09
C 0.87 -2.24 1.15
O 1.63 -1.72 -0.85
H 0.53 0.13 -2.17
H -0.76 2.28 -2.35
H -1.89 3.16 -0.33
H -0.52 0.05 1.98
H 0.03 -2.36 1.82
H 1.53 -2.74 -0.08
H 1.84 -2.29 1.63

Product (Å), 12.0 kcal/mol from the start
C 0.03 0.51 -1.25
C -0.73 1.65 -1.42
C -1.40 2.18 -0.32
N -1.33 1.64 0.91
C -0.59 0.54 1.05
C 0.11 -0.08 0.01
C 0.89 -1.31 0.23
C 0.78 -2.11 1.29
O 1.75 -1.54 -0.81
H 0.57 0.07 -2.08
H -0.81 2.14 -2.38
H -2.01 3.06 -0.41
H -0.53 0.15 2.06
H 0.07 -1.92 2.07
H 2.21 -2.37 -0.63
H 1.40 -2.99 1.38

Bond lengths, start to saddle to product (Å; atoms in order): C8–H15 1.08, 1.48, 2.41; O9–H15 2.49, 1.28, 0.96


C=C(N)C(Cl)(CC)/N=C/C → CCC1=NC(C)CC1=N.Cl (loss of hydrogen chloride)

Start (Å)
C 0.30 0.50 2.14
C 0.47 -0.58 1.36
N 0.64 -1.88 1.87
C 0.35 -0.52 -0.14
Cl 1.95 -1.24 -0.80
C -0.75 -1.44 -0.68
C -2.12 -1.11 -0.10
N 0.10 0.81 -0.58
C 0.90 1.47 -1.31
C 0.57 2.86 -1.74
H 0.04 1.45 1.71
H 0.37 0.42 3.21
H 0.83 -1.89 2.85
H 1.34 -2.40 1.36
H -0.76 -1.33 -1.77
H -0.48 -2.47 -0.45
H -2.39 -0.07 -0.28
H -2.87 -1.75 -0.55
H -2.12 -1.29 0.98
H 1.85 1.05 -1.63
H -0.41 3.15 -1.36
H 0.58 2.92 -2.83
H 1.33 3.55 -1.37

Saddle point (Å), 28.4 kcal/mol above the start
C 0.63 0.82 1.47
C 0.47 -0.46 0.96
N 0.83 -1.59 1.57
C -0.10 -0.53 -0.41
Cl 2.01 -1.63 -1.16
C -1.03 -1.61 -0.85
C -2.45 -1.32 -0.37
N -0.11 0.65 -0.98
C 0.91 1.43 -0.60
C 0.80 2.91 -0.72
H -0.16 1.55 1.35
H 1.29 0.96 2.32
H 1.20 -1.53 2.50
H 1.24 -2.28 0.95
H -0.98 -1.66 -1.94
H -0.67 -2.56 -0.46
H -2.80 -0.37 -0.76
H -3.12 -2.10 -0.69
H -2.49 -1.27 0.72
H 1.89 0.97 -0.66
H -0.21 3.25 -0.52
H 1.06 3.19 -1.75
H 1.50 3.40 -0.06

Product (Å), -14.2 kcal/mol from the start
C 1.01 1.17 1.08
C 0.71 -0.25 0.69
N 0.91 -1.34 1.32
C 0.12 -0.17 -0.67
Cl 0.52 -4.36 0.70
C -0.45 -1.36 -1.38
C -1.79 -1.78 -0.77
N 0.13 1.01 -1.16
C 0.73 1.96 -0.21
C -0.20 3.14 -0.02
H 0.34 1.48 1.89
H 2.04 1.28 1.44
H 1.34 -1.18 2.23
H 0.66 -3.07 0.93
H -0.58 -1.10 -2.43
H 0.25 -2.19 -1.31
H -2.52 -0.98 -0.85
H -2.18 -2.66 -1.28
H -1.68 -2.04 0.29
H 1.66 2.31 -0.66
H -1.15 2.81 0.40
H -0.40 3.62 -0.98
H 0.24 3.88 0.65

Bond lengths, start to saddle to product (Å; atoms in order): N3–H14 1.01, 1.02, 1.79; C4–Cl5 1.87, 2.50, 4.42; C1–C9 3.63, 2.18, 1.54; Cl5–H14 2.53, 2.34, 1.32